[1,5] hydrogen shift, calculated barrier and reaction energy (electronic energies, gas phase; closed-shell steps only; machine-learned potential, ±0.6 kcal/mol)

(barrier, reaction energy; kcal/mol)
CN(C(=O)CCN)C1=CC1 | C[N+](=C1CC1)/C([O-])=C/CN | 59 | 25
CC(O)=C=C=CP | CC(O)C#CC=P | 51 | -2
C=NC1CC(C)=C(C=O)C1=S | C=NC1CC(=C)/C(=C\O)C1=S | 32 | 10
NC1=NC=C(Cl)C1Cl | NC1N=CC(Cl)=C1Cl | 39 | 8
CC(=S)/C=C(\Br)C(C)C | CC(C)=C(Br)/C=C(\C)S | 65 | 0
CN=C=C=C(S)CO | CNC#CC(=S)CO | 35 | -6
CC#CC(=S)SNOC | C=C=C=C(S)SNOC | 56 | 19
C/C=C1/CCNC1=O | C=CC1=C(O)NCC1 | 41 | 23
COC(C)(N)/C(S)=N/C#N | COC(C)(N)C(=S)N=C=N | 29 | 9
N/C(F)=C1/CC=CC1=O | N=C(F)C1=C(O)C=CC1 | 8 | 2